Isomers, calculated energies in kJ/mol (electronic energies, gas phase; best shapes found; from a machine-learned potential, ±2 kJ/mol)

| isomer | energy |
|---|---|
| C/C=C1\BNCCN1 | 0 |
| C=CNBC(=N)CC | 41 |
| C=N/C(BNC)=C/C | 70 |
| C=NB/C(=C\C)NC | 133 |

| isomer | energy |
|---|---|
| C=C(C)/C(O)=C(\C)N | 0 |
| CC1=C(O)C(C)(N)C1 | 26 |
| C=C(C)[C@]1(O)C[C@H]1N | 58 |

| isomer | energy |
|---|---|
| CC([BH2-]/[NH+]=C/C=O)/N=C\O | 0 |
| B[C@H](C)N(C=O)[C@@H](N)C=O | 8 |
| BC(C)N(C=O)/C(N)=C/O | 19 |

| isomer | energy |
|---|---|
| CC(C)(N)C(=N)CS | 0 |
| CC(C)(N)/C(N)=C\S | 24 |
| CC1(C)NC1(N)CS | 58 |